Computed reactions and their energies (electronic energies, gas phase; reactants and products apart; from a machine-learned potential)

From N=C=C(N)/C=C/O

| product | reaction energy (eV) |
|---|---|
| N=C1C(N)=CC1O | -0.49 ± 0.02 |
| NC1=CC(O)N[C]1 | 0.05 ± 0.02 |
| N#C/C(N)=C\CO | -1.13 ± 0.02 |
| [NH+]#C/C([NH-])=C/CO | 1.78 ± 0.09 |

From C=CC(CO)N(C)N

| product | reaction energy (eV) |
|---|---|
| C/C=C/N(C)N.C=O | 0.67 ± 0.02 |
| C/C=C\N(C)N.C=O | 0.84 ± 0.02 |
| C/C=C\CO.CN=N | 0.59 ± 0.02 |
| C/C=C\CO.C=NN | 0.49 ± 0.02 |
| C[C@H]1OC[C@H]1N(C)N | 0.29 ± 0.02 |
| CN(N)C1CCOC1 | -0.36 ± 0.02 |
| C[C@H]1NN(C)[C@H]1CO | 0.12 ± 0.02 |
| C=C/C(CO)=N/C.N | -0.45 ± 0.02 |
| C=CCN(C)N.C=O | 0.92 ± 0.02 |

From CC1(N)C=C1N.CPOOCO

| product | reaction energy (eV) |
|---|---|
| CPOOCO[C@]1(N)C[C@]1(C)N | -1.45 ± 0.04 |